Lowest calculated barriers found (electronic energies, gas phase; relative to the pair in contact; products in contact; from a machine-learned potential, ±0.4 kcal/mol)

reactant: CCC(N)=O.[Cl-]
product: CCC(=N)O.[Cl-]
reaction energy: 10.4 kcal/mol
barrier: 42.4 kcal/mol

reactant: CCC(N)=O.[Cl-]
product: C[C@@H](Cl)[C@H](N)[O-]
reaction energy: 64.0 kcal/mol
barrier: 98.8 kcal/mol